Isomers, calculated energies in kcal/mol (electronic energies, gas phase; best shapes found; ±0.7 kcal/mol)

N#C[C@H]1CC[C@H]1N < N=C1N[C@@H]2CC[C@H]12 < N=C=CCCC=N < N=C=CC/C=C/N
0.0, 18.4, 21.1, 22.9

---

CSC1=NNC1C(=O)CF < CS/C(=C/C(=O)CF)N=N < CSC1N=[NH+]/C1=C(/[O-])CF < CSC1=[NH+][N-]C1C(=O)CF < CSC1(C(=O)CF)[CH-][NH+]=N1
0.0, 0.5, 18.2, 26.1, 32.4